Lowest calculated barriers found (gas phase, no zero-point energy; reactants and products apart; closed-shell steps only)

Reactions of CC1NCCNN1S
1. CC1NCC[NH2+]N1[S-]; activation energy 28.3 ± 0.6 kcal/mol   reaction energy 15.4 ± 0.6 kcal/mol  ([1,3] hydrogen shift)
2. CC1N=NCCN1.S; activation energy 41.2 ± 2.1 kcal/mol   reaction energy 4.5 ± 0.6 kcal/mol  (loss of hydrogen sulfide)
3. CC1N[CH-]C[NH2+]N1S; activation energy 81.1 ± 0.6 kcal/mol   reaction energy 74.7 ± 0.6 kcal/mol  (hydrogen shift)

Reactions of Cc1ccc(CN(C=O)CC2CC2)cc1
1. CC/C=C\N(C=O)Cc1ccc(C)cc1; activation energy 86.2 ± 2.3 kcal/mol   reaction energy -6.9 ± 1.1 kcal/mol

Reactions of C#CCN(C=O)CF
1. C=C=CO/C=N/CF; activation energy 53.0 ± 0.6 kcal/mol   reaction energy 18.4 ± 0.6 kcal/mol  ([3,3] sigmatropic shift)
2. C#CCN=C.O=CF; activation energy 55.9 ± 0.6 kcal/mol   reaction energy 24.5 ± 0.6 kcal/mol
3. C=C=C.O=C/N=C/F; activation energy 61.8 ± 0.6 kcal/mol   reaction energy 23.8 ± 0.6 kcal/mol
4. C=C=CO/C=N\CF; activation energy 62.5 ± 0.6 kcal/mol   reaction energy 22.0 ± 0.6 kcal/mol  ([3,3] sigmatropic shift)
5. C=C1CN(CF)C1=O; activation energy 64.7 ± 2.1 kcal/mol   reaction energy -15.6 ± 0.6 kcal/mol
6. C=C=C.O=C/N=C\F; activation energy 65.7 ± 0.6 kcal/mol   reaction energy 22.8 ± 0.6 kcal/mol
7. C=C=C.O=C=NCF; activation energy 67.2 ± 0.6 kcal/mol   reaction energy 9.8 ± 0.6 kcal/mol
8. C=C=CF.C=NC=O; activation energy 72.9 ± 0.6 kcal/mol   reaction energy 36.2 ± 0.6 kcal/mol

Reactions of C#CC1=C(O/C=C/C)CCO1
1. C/C=C/C=C=C1OCCC1=O; activation energy 47.8 ± 2.0 kcal/mol   reaction energy -27.1 ± 0.5 kcal/mol  ([1,5] shift of a group)
2. C#CC(=O)C1(O/C=C/C)CC1; activation energy 55.8 ± 2.0 kcal/mol   reaction energy 4.1 ± 0.5 kcal/mol  ([1,3] shift of a group)

Reactions of O=C1[C@@H]2C[C@@H]2[Si@@H]1O
1. O=[SiH]C(=O)C1CC1; activation energy 58.4 ± 0.5 kcal/mol   reaction energy 19.2 ± 0.5 kcal/mol
2. O=C[C@@H]1C[C@@H]1[SiH]=O; activation energy 59.3 ± 0.5 kcal/mol   reaction energy 15.1 ± 0.5 kcal/mol
3. O=C[SiH](O)C1C=C1; activation energy 65.3 ± 0.5 kcal/mol   reaction energy 38.2 ± 0.5 kcal/mol
4. O=C=[Si](O)C1CC1; activation energy 74.6 ± 0.5 kcal/mol   reaction energy 17.6 ± 0.5 kcal/mol

Reactions of CC(=O)CN(C)C=O
1. C=C1CN(C)C(O)O1; activation energy 52.2 ± 0.6 kcal/mol   reaction energy 19.9 ± 0.6 kcal/mol
2. C=C(O)CN(C)C=O; activation energy 71.2 ± 0.6 kcal/mol   reaction energy 11.9 ± 0.6 kcal/mol  ([1,3] hydrogen shift)
3. C/N=C/OCC(C)=O; activation energy 72.8 ± 0.6 kcal/mol   reaction energy 18.4 ± 0.6 kcal/mol  ([1,3] shift of a group)
4. C/C(O)=C/N(C)C=O; activation energy 72.9 ± 0.6 kcal/mol   reaction energy 6.2 ± 0.6 kcal/mol  ([1,3] hydrogen shift)
5. C=C(C)O.C=NC=O; activation energy 76.5 ± 0.6 kcal/mol   reaction energy 39.6 ± 0.6 kcal/mol
6. C=C(C)O.CN=C=O; activation energy 85.1 ± 0.6 kcal/mol   reaction energy 19.6 ± 0.6 kcal/mol
7. COC1(C)CN=CO1; activation energy 88.1 ± 0.6 kcal/mol   reaction energy 13.4 ± 0.6 kcal/mol
8. C.CN(C=O)C=C=O; activation energy 92.3 ± 0.6 kcal/mol   reaction energy 30.4 ± 0.6 kcal/mol  (loss of methane)
9. C=NCC(C)=O.C=O; activation energy 94.5 ± 0.6 kcal/mol   reaction energy 43.7 ± 0.6 kcal/mol  (loss of formaldehyde)

Reactions of CC([SiH3])NN.NO/C=C\F
1. C=CON.CC(NN)[SiH2]F; activation energy 54.0 ± 0.7 kcal/mol   reaction energy -55.4 ± 0.7 kcal/mol
2. C[C@@H]([SiH3])NN[C@H](CF)ON; activation energy 58.8 ± 0.7 kcal/mol   reaction energy -25.3 ± 0.7 kcal/mol  (addition)

Reactions of CN(C=O)C[Si](C)(C)C
1. CC1O[Si](C)(C)CN1C; activation energy 64.9 ± 0.7 kcal/mol   reaction energy -13.3 ± 0.6 kcal/mol
2. C/N=C/OC[Si](C)(C)C; activation energy 69.3 ± 0.7 kcal/mol   reaction energy 18.8 ± 0.6 kcal/mol  ([1,3] shift of a group)
3. CO/C=N/C[Si](C)(C)C; activation energy 73.5 ± 0.7 kcal/mol   reaction energy 17.1 ± 0.6 kcal/mol  ([1,3] shift of a group)
4. CNC[Si](C)(C)CC=O; activation energy 80.7 ± 0.6 kcal/mol   reaction energy 16.5 ± 0.6 kcal/mol
5. CNC[Si](C)(C)C.[C-]#[O+]; activation energy 84.2 ± 0.7 kcal/mol   reaction energy 18.2 ± 0.6 kcal/mol  (loss of carbon monoxide)
6. CC[Si](C)(C)N(C)C=O; activation energy 84.8 ± 0.8 kcal/mol   reaction energy -18.2 ± 0.6 kcal/mol
7. C/N=C/[Si](C)(C)C.[C-]#[O+].[H][H]; activation energy 85.5 ± 0.6 kcal/mol   reaction energy 47.1 ± 0.6 kcal/mol
8. CN(C)C(=O)[Si](C)(C)C; activation energy 92.4 ± 0.7 kcal/mol   reaction energy 2.6 ± 0.6 kcal/mol

Reactions of C#CC1(CC)CC1=O
1. C#CC(=C)CC.[C-]#[O+]; activation energy 30.1 ± 0.3 kcal/mol   reaction energy -20.4 ± 0.3 kcal/mol  (retro-[2+1] cycloaddition)
2. C=C1OC=C=C1CC; activation energy 37.3 ± 2.0 kcal/mol   reaction energy 11.6 ± 0.3 kcal/mol  ([3,3] sigmatropic shift)

Reactions of CN(C)CN(C)C=O
1. C/N=C/OCN(C)C; activation energy 45.7 ± 0.6 kcal/mol   reaction energy 16.0 ± 0.6 kcal/mol  ([1,3] shift of a group)
2. C/N=C\OCN(C)C; activation energy 57.3 ± 0.6 kcal/mol   reaction energy 18.7 ± 0.6 kcal/mol  ([1,3] shift of a group)
3. C=NC.CN(C)C=O; activation energy 60.9 ± 0.6 kcal/mol   reaction energy 17.8 ± 0.6 kcal/mol
4. C/N=C/N(C)C.C=O; activation energy 71.6 ± 0.6 kcal/mol   reaction energy 31.1 ± 0.6 kcal/mol  (loss of formaldehyde)
5. CO/C=N/CN(C)C; activation energy 74.9 ± 0.6 kcal/mol   reaction energy 19.3 ± 0.6 kcal/mol  ([1,3] shift of a group)
6. C=NC=O.CN(C)C; activation energy 79.9 ± 0.6 kcal/mol   reaction energy 33.0 ± 0.6 kcal/mol
7. C/N=C\N(C)C.C=O; activation energy 83.3 ± 0.6 kcal/mol   reaction energy 39.2 ± 0.6 kcal/mol  (loss of formaldehyde)
8. CN1CC(O)N(C)C1; activation energy 87.4 ± 0.6 kcal/mol   reaction energy 9.2 ± 0.6 kcal/mol
9. CNCN(C)CC=O; activation energy 93.6 ± 0.6 kcal/mol   reaction energy 17.1 ± 0.6 kcal/mol
10. CN(C)[C@@H]1[C@@H](O)N1C; activation energy 106.0 ± 0.6 kcal/mol   reaction energy 35.4 ± 0.6 kcal/mol
11. CN1CC(=O)N(C)C1.[H][H]; activation energy 109.5 ± 0.6 kcal/mol   reaction energy 15.1 ± 0.6 kcal/mol  (loss of hydrogen)
12. C/N=C/OC.C=NC; activation energy 110.2 ± 0.6 kcal/mol   reaction energy 35.4 ± 0.6 kcal/mol

Reactions of C[C@@H]([SiH3])[C@@]1(Br)CCCOC1
1. Br.C/C([SiH3])=C1/CCCOC1; activation energy 45.2 ± 0.7 kcal/mol   reaction energy 22.5 ± 0.8 kcal/mol  (loss of hydrogen bromide)
2. C[C@@H]([SiH3])[C@@]1(CBr)CCCO1; activation energy 47.1 ± 0.8 kcal/mol   reaction energy 1.0 ± 0.7 kcal/mol
3. C[C@H]1[SiH2]OCCC[C@]1(C)Br; activation energy 78.2 ± 0.7 kcal/mol   reaction energy -37.1 ± 0.7 kcal/mol
4. C=CC[C@@](Br)(CO)[C@@H](C)[SiH3]; activation energy 84.1 ± 0.7 kcal/mol   reaction energy 12.7 ± 0.7 kcal/mol

Reactions of C#C/C(=C\C)P(C)ON
1. C/C=C1\C(=C/N)P1(C)=O; activation energy 40.3 ± 0.6 kcal/mol   reaction energy -46.2 ± 0.6 kcal/mol
2. C#CC1(CC)CP1ON; activation energy 72.3 ± 2.1 kcal/mol   reaction energy 8.2 ± 0.6 kcal/mol